Loss of propene, calculated barrier and reaction energy (electronic energies, gas phase; products apart; closed-shell steps only; from a machine-learned potential)

barrier, reaction energy in kcal/mol
CCCC(C)C(=O)OC | C/C=C(/O)OC.C=CC | 71.1 ± 0.4 | +52.2 ± 0.4
C=CCC(C)(C)C(C)(C)C | C=C(C)C(C)(C)C.C=CC | 59.7 ± 0.5 | +19.1 ± 0.4
C=CNC(C)(CO)C(=C)C | C=C/N=C(/C)CO.C=CC | 102.3 ± 0.7 | +20.9 ± 0.7
COP(=O)(OC)C(C)C[N+](=O)[O-] | C=CC.COP(=O)(OC)ON=O | 70.9 ± 0.8 | +10.1 ± 0.9
CC(C)ON=O | C=CC.O=NO | 55.1 ± 0.4 | +20.2 ± 0.4
CCC(/C=N/C)C(C)C | C=CC.CC/C=C/NC | 57.5 ± 0.6 | +27.8 ± 0.6
CC(C)OP(=O)(O)O | C=CC.O=P(O)(O)O | 43.7 ± 0.6 | +18.7 ± 0.6
CC(C)OS(=O)(=O)O | C=CC.O=S(=O)(O)O | 40.1 ± 0.6 | +20.8 ± 0.6
C/C(=C/Br)C(C)(C)C(C)C | C=CC.CC(C)=C(C)CBr | 58.6 ± 0.7 | +16.6 ± 0.7
C/C=C(\Cl)SC(C)C | C/C=C(/S)Cl.C=CC | 68.0 ± 0.6 | +27.8 ± 0.6
COP(=O)(OC)OC(C)C | C=CC.COP(=O)(O)OC | 43.8 ± 0.7 | +18.4 ± 0.7
C/C(=C/Br)C(C)(C)C(C)C | C/C(=C/Br)C(C)C.C=CC | 100.0 ± 0.7 | +18.5 ± 0.7